Easiest reactions found, calculated (gas phase, electronic energies; relative to separate molecules; products apart, ions in contact)

reaction, barrier, reaction energy (kcal/mol)
CC(Br)/C=C(\O)Br -> Br.C/C=C/C(=O)Br | 13.8 ± 0.5 | 0.1 ± 0.6
CC(Br)/C=C(\O)Br -> Br.C=C/C=C(\O)Br | 44.9 ± 0.6 | 19.1 ± 0.5
CC(Br)/C=C(\O)Br -> Br.CC(Br)C=C=O | 47.7 ± 0.6 | 11.2 ± 0.5
CC(Br)/C=C(\O)Br -> C/C(Br)=C/C(=O)Br.[H][H] | 63.1 ± 0.5 | 19.3 ± 0.5
CC1(Cl)NCC(O)=C=C1N -> CC1(Cl)NCC(=O)C=C1N | 21.9 ± 0.7 | -48.3 ± 0.7
CC1(Cl)NCC(O)=C=C1N -> CC1(Cl)NCC(O)=CC1=N | 35.8 ± 0.7 | -37.5 ± 0.7
CC1(Cl)NCC(O)=C=C1N -> C=C(O)C#CN.CC(=N)Cl | 50.1 ± 0.7 | 18.2 ± 0.7
CC1(Cl)NCC(O)=C=C1N -> CC1=NCC(O)=CC1=N.Cl | 71.1 ± 0.7 | -28.0 ± 0.7
CN1CC(S)(Cl)C1 -> CN1CC(=S)C1.Cl | 47.6 ± 0.5 | 13.9 ± 0.5
CN1CC(S)(Cl)C1 -> C=NCC(C)(S)Cl | 62.1 ± 2.1 | -14.6 ± 0.5
CN1CC(S)(Cl)C1 -> CN(C)CC(=S)Cl | 71.9 ± 0.5 | -5.9 ± 0.5
CN1CC(S)(Cl)C1 -> CN1C[C@@H](Cl)[C@H]1S | 98.2 ± 0.5 | -4.0 ± 0.5
OC(F)C=C1CC1 -> F.O=CC=C1CC1 | 40.0 ± 0.5 | 6.4 ± 0.5
OC(F)C=C1CC1 -> F.O/C=C/C1=CC1 | 59.1 ± 0.5 | 27.6 ± 0.5
OC(F)C=C1CC1 -> F[C@@H]1O[C@@H]1C1CC1 | 69.3 ± 0.5 | 3.9 ± 0.5
OC(F)C=C1CC1 -> F/C=C\C1=CC1.O | 80.6 ± 0.5 | 32.4 ± 0.5
OC(F)C=C1CC1 -> C=C1CC1.O=CF | 81.3 ± 0.5 | 9.1 ± 0.5
OC(F)C=C1CC1 -> FC=C=C1CC1.O | 86.1 ± 0.5 | 35.4 ± 0.5
CC(Cl)SCN.FC(=S)C1C=C1 -> C[C@@H](Cl)SC[NH2+][C@@H]1[CH-][C@H]1C(F)=S | 29.8 ± 0.8 | 25.6 ± 0.8
Cl[C@@H]1[C@@H]2C=C[C@H]1C2 -> Cl[C@@H]1C=C[C@H]2C[C@@H]12 | 33.8 ± 0.5 | -17.8 ± 0.5
Cl[C@@H]1[C@@H]2C=C[C@H]1C2 -> Cl[C@@H]1[C@H]2C=CC[C@@H]12 | 36.7 ± 2.1 | -15.3 ± 0.5
CC1CBC(=O)C(OF)=N1 -> CC(CBC#[O+])N=C=O.[F-] | 9.8 ± 0.7 | -15.3 ± 2.1
C[C@@H]1C=C(F)SC[C@@]1(N)Cl -> CC1C=C(F)SCC1=N.Cl | 29.0 ± 0.7 | 16.6 ± 0.7
C[C@@H]1C=C(F)SC[C@@]1(N)Cl -> C/C=C/C(F)=S.C=C(N)Cl | 56.8 ± 0.7 | 32.4 ± 0.7
C[C@@H]1C=C(F)SC[C@@]1(N)Cl -> C[C@@H]1CC(F)=[S+][CH-][C@@]1(N)Cl | 63.4 ± 0.7 | 37.0 ± 0.7